Calculated reactions, lowest barriers found (gas phase, electronic energies; reactants and products apart; closed-shell steps only; from a machine-learned potential)

Reactant: C=C(C)C(CF)O[SiH3]
Product: CC(C)=CCF.O=[SiH2]
Barrier: 50.3 ± 0.6 kcal/mol
Reaction energy: 25.7 ± 0.6 kcal/mol

Reactant: C=C(C)C(CF)O[SiH3]
Product: C[C@H]1C[SiH2]O[C@H]1CF
Barrier: 54.0 ± 0.6 kcal/mol
Reaction energy: -24.2 ± 0.6 kcal/mol

Reactant: C=C(C)C(CF)O[SiH3]
Product: C=C(C)CC=O.F[SiH3]
Barrier: 59.3 ± 0.6 kcal/mol
Reaction energy: -7.8 ± 0.6 kcal/mol

Reactant: C=C(C)C(CF)O[SiH3]
Product: C=C(C)C(=C)O[SiH3].F
Barrier: 64.1 ± 0.6 kcal/mol
Reaction energy: 5.0 ± 0.6 kcal/mol

Reactant: C=C(C)C(CF)O[SiH3]
Product: C=C(C)/C=C/F.O[SiH3]
Barrier: 68.6 ± 0.6 kcal/mol
Reaction energy: 10.8 ± 0.6 kcal/mol

Reactant: C=C(C)C(CF)O[SiH3]
Product: C=C(C)C(F)CO[SiH3]
Barrier: 72.6 ± 0.6 kcal/mol
Reaction energy: 0.2 ± 0.6 kcal/mol

Reactant: C=C(C)C(CF)O[SiH3]
Product: C=C(C)C(C)O[SiH2]F
Barrier: 73.4 ± 0.6 kcal/mol
Reaction energy: -58.8 ± 0.6 kcal/mol

* * *

Reactant: CS(=O)CSC(=O)Cc1ccccc1
Product: C[S+](O)[CH-]SC(=O)Cc1ccccc1
Barrier: 44.3 ± 1.0 kcal/mol
Reaction energy: 24.7 ± 1.0 kcal/mol

* * *

Reactant: CC(=O)O.FCc1ccc[nH]1
Product: CC(=O)OC1CC=C(CF)N1
Barrier: 33.6 ± 0.8 kcal/mol
Reaction energy: 4.4 ± 0.8 kcal/mol

Reactant: CC(=O)O.FCc1ccc[nH]1
Product: CC(=O)OC1C=C(CF)NC1
Barrier: 36.7 ± 0.8 kcal/mol
Reaction energy: 7.8 ± 0.8 kcal/mol

Reactant: CC(=O)O.FCc1ccc[nH]1
Product: CC(=O)O[C@H]1C=CN[C@@H]1CF
Barrier: 38.7 ± 0.8 kcal/mol
Reaction energy: 7.5 ± 0.8 kcal/mol

Reactant: CC(=O)O.FCc1ccc[nH]1
Product: C[C@]1(O)O[C@H]2C=C[C@]1(CF)N2
Barrier: 43.7 ± 0.8 kcal/mol
Reaction energy: 30.1 ± 0.8 kcal/mol

Reactant: CC(=O)O.FCc1ccc[nH]1
Product: CC(O)(O)C1C=NC(CF)=C1
Barrier: 48.5 ± 0.8 kcal/mol
Reaction energy: 17.4 ± 0.8 kcal/mol

Reactant: CC(=O)O.FCc1ccc[nH]1
Product: CC(O)(O)C1C=CN=C1CF
Barrier: 49.6 ± 0.8 kcal/mol
Reaction energy: 16.4 ± 0.8 kcal/mol

Reactant: CC(=O)O.FCc1ccc[nH]1
Product: CC(O)(O)C1C=CN/C1=C\F
Barrier: 50.5 ± 0.8 kcal/mol
Reaction energy: 21.9 ± 0.8 kcal/mol

Reactant: CC(=O)O.FCc1ccc[nH]1
Product: C=C(O)OC1(CF)CC=CN1
Barrier: 52.5 ± 0.8 kcal/mol
Reaction energy: 31.4 ± 0.8 kcal/mol

* * *

Reactant: N#CC1=N[C@]12SC[C@@H]2Br
Product: N#CC(=N)C1=C(Br)CS1
Barrier: 55.2 ± 2.1 kcal/mol
Reaction energy: -23.7 ± 0.6 kcal/mol

Reactant: N#CC1=N[C@]12SC[C@@H]2Br
Product: N#CC1(C#N)SCC1Br
Barrier: 57.3 ± 0.8 kcal/mol
Reaction energy: -32.8 ± 0.6 kcal/mol

Reactant: N#CC1=N[C@]12SC[C@@H]2Br
Product: Br.N#CC1=NC12C=CS2
Barrier: 63.3 ± 0.7 kcal/mol
Reaction energy: 24.7 ± 0.7 kcal/mol